Computed reactions, easiest found (gas phase, electronic energies; relative to separate molecules; products apart, ions in contact)

reaction, barrier, reaction energy (eV)
CC(=N)C1(Br)C=C(C)CP1N >> Br.CC(=N)C1=P(N)=CC(C)=C1  0.74 ± 0.03  0.62 ± 0.03
CC(=N)C1(Br)C=C(C)CP1N >> CC(=N)C(Br)(C=C(C)C)P=N  3.76 ± 0.04  1.29 ± 0.03
CC(=N)C1(Br)C=C(C)CP1N >> CC1=N[C@@H]2[C@@H](C)CP(N)[C@]12Br  3.82 ± 0.04  0.42 ± 0.03
N#CSC1CO1.NC1=NCNO1 >> N=C1ONCN1C(=N)SC1CO1  1.47 ± 0.04  -0.44 ± 0.04
N#CSC1CO1.NC1=NCNO1 >> N[C@@]1(/N=C/S[C@H]2CO2)N=CNO1  1.77 ± 0.04  -0.17 ± 0.04
N#CSC1CO1.NC1=NCNO1 >> N=C(NC1=NCNO1)SC1CO1  2.54 ± 0.04  -0.62 ± 0.04
C#CN(N)CF.C=C(C)ONC >> C=C(C/C=C/N(N)CF)ONC  1.34 ± 0.04  -1.86 ± 0.04
C#CN(N)CF.C=C(C)ONC >> C=C(CC(=C)N(N)CF)ONC  1.45 ± 0.04  -1.75 ± 0.04
C#CN(N)CF.C=C(C)ONC >> C=C(C)O[N-]C.C=C=[N+](N)CF  1.87 ± 0.09  1.69 ± 0.09
C#CN(N)CF.C=C(C)ONC >> C=C(/C=C(/C)ONC)N(N)CF  2.82 ± 0.04  -1.95 ± 0.04
C#CN(N)CF.C=C(C)ONC >> C#CN(CF)NCC(C)ONC  3.02 ± 0.04  -0.74 ± 0.04